Computed reactions and barriers (gas phase, electronic energies; products apart; ±0.7 kcal/mol)

C/N=C1/[C@@H](N)C[O:1][C@:2]1(N)[OH:3] → C/N=C(/C(N)C[OH:1])[C:2](N)=[O:3] (rearrangement): broken O1-C2, O3-H4; formed O1-H4; energy change -8.8 kcal/mol; activation energy 35.4 kcal/mol

C/N=C1/[C@@H](N)CO[C@:1]1([NH2:2])[OH:3] → C/N=C1/C(N)CO[C:1]1=[NH:2].[OH2:3] (loss of water): broken C1-O3, N2-H4; formed O3-H4; energy change 8.2 kcal/mol; activation energy 46.6 kcal/mol